Calculated reaction energies (electronic energies, gas phase; products apart; closed-shell steps only; ±1.5 kJ/mol)

C/C=C/C(=O)C(C)[SiH3]

| product | reaction energy (kJ/mol) |
|---|---|
| C/C=C(/C=C/C)O[SiH3] | -49 |
| C/C=C/C(=[OH+])C(C)[SiH2-] | 161 |
| C/C=C/C(O)=C(/C)[SiH3] | 34 |
| C/C=C/C=O.CC=[SiH2] | 201 |
| C=C/C=C(/O)C(C)[SiH3] | 50 |

* * *

COC(CC(=O)O)OC

| product | reaction energy (kJ/mol) |
|---|---|
| CO.CO/C=C\C(=O)O | 91 |
| COC(C)OC.O=C=O | -26 |
| COC(C=C(O)O)OC | 93 |
| C=C(OC)OC.O=CO | 114 |
| COC(C=C=O)OC.O | 162 |
| COC1(OC)CC1(O)O | 170 |
| C.COC(=O)CC(=O)O | -75 |